Calculated barriers (gas phase, electronic energies; closed-shell steps only)

From C[C@@H](O)O[C@](C)(O)[C@@H](C)S

| product | barrier (kcal/mol) |
|---|---|
| CC(=O)C(C)S.CC(O)O | 48.2 ± 0.7 |


From C[C@@H]1COC[C@H](Br)C1

| product | barrier (kcal/mol) |
|---|---|
| Br.CC1CC=COC1 | 58.1 ± 0.6 |
| C=C(C)CC(Br)CO | 83.8 ± 0.6 |
| C=C(Br)CC(C)CO | 90.9 ± 0.6 |
| CC(C)CC(Br)C=O | 92.9 ± 2.1 |


From C=C(Cl)C/C(N)=C(/C)CC

| product | barrier (kcal/mol) |
|---|---|
| CC[C@@]1(C)C(=N)C[C@@]1(C)Cl | 54.5 ± 2.1 |
| CC[C@@]1(C)C[C@@H](Cl)CC1=N | 69.1 ± 2.1 |
| CC[C@@]1(C)CC(Cl)=C[C@@H]1N | 72.3 ± 0.7 |
| C=C(C)Cl.CCC(C)=C=N | 111.0 ± 0.7 |


From N#CCCPCCl

| product | barrier (kcal/mol) |
|---|---|
| C=[PH](Cl)CCC#N | 52.7 ± 0.5 |
| C=PCCC#N.Cl | 57.8 ± 0.5 |
| C=C=N.C=PCCl | 60.1 ± 0.5 |
| N#CCCCPCl | 66.2 ± 0.5 |
| ClCP1CC[C]N1 | 66.8 ± 0.6 |
| C=PCCl.CC#N | 84.5 ± 2.1 |
| N=C=CCPCCl | 93.4 ± 0.5 |